Loss of hydrogen bromide, calculated barrier (gas phase, electronic energies; relative to separate molecules; closed-shell steps only)

(barrier; eV)
- C[C@@H]1N2N[C@]12O.N=C=CC(S)Br → Br.CC1NNC1=O.N#C/C=C\S: -0.22 ± 0.04
- C[C@@H]1[C@@H](Br)C[C@@]1(O)S → Br.C/C=C/CC(=O)S: 2.33 ± 0.03
- O=C(Br)C1[SiH2]S1 → Br.O=C=C1[SiH2]S1: 1.70 ± 0.02
- C=CO[C@@H](C)[C@H](C)Br → Br.C=COC(C)C=C: 2.54 ± 0.02
- C=C[C@@H](Cl)[C@@](C)(Br)CC → Br.C=CC(Cl)/C(C)=C\C: 2.37 ± 0.03
- C/C(SC(=O)F)=C(\N)Br → Br.CC(=C=N)SC(=O)F: 1.78 ± 0.03